[1,3] hydrogen shift, calculated (gas phase, no zero-point energy; closed-shell steps only)

barrier, reaction energy in kJ/mol
- O=CC(/C=C/B(O)O)C1CC1 → O/C=C(/C=C/B(O)O)C1CC1: 303 ± 3, -4 ± 3
- C=CC(C=O)NC(C)=O → C=CC(C=O)NC(=C)O: 283 ± 3, 108 ± 3
- NC(=O)/C=C/C(C=O)C(F)F → NC(O)=C=CC(C=O)C(F)F: 296 ± 3, 158 ± 3
- CS(=O)COCOCc1ccco1 → C[S+](O)[CH-]OCOCc1ccco1: 239 ± 4, 132 ± 4
- C=CC(C)(S)/N=C\Cl → C=CC(C)([S-])/[NH+]=C\Cl: 153 ± 2, 129 ± 2
- B/C=C(\N)[SiH3] → BCC(=N)[SiH3]: 207 ± 1, 43 ± 1
- CC(=O)C(C=O)/C=C\Br → C/C(O)=C(C=O)\C=C/Br: 243 ± 3, -23 ± 3
- N[C@]1(/N=C/O)CO[C@H]1S → N[C@]1(NC=O)CO[C@H]1S: 162 ± 3, -47 ± 3
- CS(=O)C(C=O)/C=C/C=O → C[S+](O)/C(C=O)=C/C=C\[O-]: 171 ± 3, 42 ± 3
- CC(=O)/C=C/C(C)S → C=C(O)/C=C/C(C)S: 282 ± 2, 45 ± 2
- O=C(Br)C[N+](=O)[O-] → O=C(Br)/C=[N+](/[O-])O: 235 ± 2, 23 ± 2
- O=CC/C=C/Cl → O/C=C/C=C/Cl: 274 ± 2, 11 ± 2
- C=CC(Br)C=O → C=C/C(Br)=C\O: 292 ± 2, 20 ± 2
- C=CC(=O)C(=O)NC → C=CC(=O)/C(O)=N\C: 215 ± 2, 79 ± 2
- C=CCOCOCCC(=O)O → C=CCOCOCC=C(O)O: 328 ± 2, 108 ± 2